Calculated reactions (electronic energies, gas phase; relative to separate molecules; closed-shell steps only)

Start: N=CC(N)CO
- C=O.N/C=C\N: barrier 36.6 ± 0.4 kcal/mol  (loss of formaldehyde)
- N[C@H]1N[C@@H]1CO: barrier 64.2 ± 0.4 kcal/mol
- C=C(N)C=N.O: barrier 67.9 ± 0.4 kcal/mol  (loss of water)
- N/C=C(/N)CO: barrier 70.4 ± 0.4 kcal/mol  ([1,3] hydrogen shift)
- C=O.N=CCN: barrier 87.2 ± 0.4 kcal/mol  (loss of formaldehyde)
- C=N.N=CCO: barrier 87.2 ± 2.0 kcal/mol

Start: C=N/C(P)=C/O.CN=C=C(O)O
- C=NC(P)(CO)/C(=N/C)C(=O)O: barrier 20.4 ± 0.8 kcal/mol  (addition)

Start: O[C@H](S)[C@@H]1CC=N1
- O.S=CC1CC=N1: barrier 38.1 ± 0.5 kcal/mol  (loss of water)
- O=CC1CC=N1.S: barrier 51.0 ± 0.5 kcal/mol  (loss of hydrogen sulfide)

Start: O=CN(C=S)CCF
- C=CF.O=C/N=C/S: barrier 65.7 ± 0.6 kcal/mol
- C=CF.O/C=N/C=S: barrier 71.1 ± 0.6 kcal/mol
- C=CF.O=C/N=C\S: barrier 71.2 ± 0.6 kcal/mol
- FCCO/C=N/C=S: barrier 74.5 ± 0.6 kcal/mol  ([1,3] shift of a group)
- C=CN(C=O)C=S.F: barrier 76.4 ± 0.6 kcal/mol  (loss of hydrogen fluoride)
- C=CF.O/C=N\C=S: barrier 84.9 ± 0.6 kcal/mol

Start: C=C1SC[C@]12C[C@H]2C#N
- C[C@]12SC[C@]13C[C@@]32C#N: barrier 66.2 ± 0.7 kcal/mol
- CC1=C(/C=C/C#N)CS1: barrier 73.7 ± 0.7 kcal/mol

Start: C=CN(C)/C(C)=N/C
- C=C([N-]C)/[N+](C)=C\C: barrier 58.7 ± 0.6 kcal/mol  ([1,5] hydrogen shift)
- C/N=C1\CCCN1C: barrier 75.1 ± 2.1 kcal/mol
- C/C=N\C.C=C=NC: barrier 82.6 ± 0.6 kcal/mol

Start: C=C(C)N(C)[SiH2]OC
- CO/[SiH]=[N+](\C)[C-](C)C: barrier 63.9 ± 0.6 kcal/mol  ([1,4] hydrogen shift)
- CC/C(C)=[N+](/C)[SiH2][O-]: barrier 77.6 ± 0.6 kcal/mol  ([1,5] shift of a group)
- C=C(C[SiH2]OC)NC: barrier 79.5 ± 0.6 kcal/mol
- C=NC(=C)C.CO[SiH3]: barrier 79.9 ± 0.6 kcal/mol
- C.C=C(C)N(C)[SiH]=O: barrier 83.7 ± 0.6 kcal/mol  (loss of methane)
- C=NC(C)C[SiH2]OC: barrier 88.5 ± 2.1 kcal/mol
- CC1CCO[SiH2]N1C: barrier 106.5 ± 0.6 kcal/mol

Start: C/C=N/C(=C/N)NC
- CNC1=N[C@H](C)[C@H]1N: barrier 27.3 ± 0.6 kcal/mol  (ring closure (ring of 4))
- C=N.CCN=C=CN: barrier 53.0 ± 0.6 kcal/mol